Computed reactant, transition state and product (gas phase, no zero-point energy; ±2 kJ/mol)

C[C@@H](O)[C@@H](N)C#CO → CC=O.NC=C=CO (loss of acetaldehyde)

Start (Å)
C 1.131 -0.232 1.677
C 0.823 -0.921 0.365
O -0.308 -1.774 0.478
C 0.626 0.062 -0.793
N 0.558 -0.703 -2.034
C -0.546 0.924 -0.541
C -1.536 1.585 -0.357
O -2.553 2.410 -0.221
H 2.036 0.371 1.598
H 1.271 -0.975 2.459
H 0.310 0.426 1.962
H 1.641 -1.580 0.075
H -1.057 -1.219 0.718
H 1.512 0.700 -0.839
H -0.172 -1.400 -1.937
H 0.288 -0.098 -2.798
H -3.260 1.975 0.264

Saddle point (Å), 177 kJ/mol above the start
C 1.343 -0.175 1.622
C 0.572 -0.912 0.555
O -0.605 -1.342 0.889
C 0.555 0.395 -0.949
N 0.800 -0.338 -2.148
C -0.692 0.907 -0.663
C -1.791 0.646 -0.072
O -3.013 1.182 0.043
H 2.336 0.118 1.281
H 1.449 -0.827 2.490
H 0.790 0.712 1.934
H 1.135 -1.565 -0.111
H -1.389 -0.451 0.559
H 1.424 0.948 -0.618
H -0.057 -0.556 -2.632
H 1.421 0.152 -2.775
H -3.514 0.659 0.671

Product (Å), 9 kJ/mol from the start
C 1.586 -0.920 1.698
C 0.265 -1.401 1.188
O -0.761 -1.381 1.828
C 0.489 1.130 -1.017
N 1.307 0.292 -1.793
C -0.776 0.920 -0.741
C -1.998 0.667 -0.350
O -3.100 1.174 -0.993
H 2.048 -0.271 0.956
H 2.245 -1.781 1.829
H 1.465 -0.407 2.648
H 0.271 -1.804 0.161
H -2.192 0.032 0.509
H 1.012 1.976 -0.582
H 0.780 -0.317 -2.401
H 2.007 0.796 -2.316
H -3.881 0.848 -0.546

Changing bonds at start, saddle and product (Å; atoms numbered as listed): C2–C4 1.53, 1.99, 3.36; O3–H13 0.96, 1.23, 2.41; C7–H13 3.04, 1.33, 1.08


C=C(C)CC(O)OO → C=C(C)C.O=COO

Start (Å)
C -0.152 -2.007 -0.914
C 0.316 -1.097 -0.052
C 0.256 -1.301 1.432
C 0.909 0.194 -0.551
C -0.115 1.327 -0.643
O -1.201 1.007 -1.440
O -0.487 1.607 0.694
O -1.305 2.807 0.653
H -0.600 -2.928 -0.566
H -0.076 -1.859 -1.983
H -0.314 -0.504 1.908
H 1.262 -1.272 1.854
H -0.195 -2.258 1.680
H 1.727 0.516 0.095
H 1.302 0.060 -1.556
H 0.325 2.224 -1.078
H -1.486 0.118 -1.199
H -0.764 3.384 1.204

Saddle point (Å), 179 kJ/mol above the start
C -0.346 -1.632 -1.005
C 0.478 -0.987 -0.042
C 0.337 -1.291 1.415
C 1.119 0.188 -0.464
C -0.337 1.303 -0.682
O -1.274 0.779 -1.339
O -0.552 1.573 0.711
O -1.523 2.656 0.745
H -0.891 -2.509 -0.679
H 0.066 -1.716 -2.007
H -0.014 -0.407 1.946
H 1.310 -1.561 1.826
H -0.354 -2.111 1.585
H 1.757 0.706 0.242
H 1.467 0.205 -1.490
H 0.205 2.136 -1.140
H -1.083 -0.679 -1.158
H -0.961 3.367 1.073

Product (Å), -1 kJ/mol from the start
C -0.094 -1.467 -0.774
C 0.697 -0.791 0.305
C 0.148 -0.918 1.693
C 1.828 -0.123 0.047
C -1.810 1.758 -1.327
O -2.777 1.198 -1.741
O -1.394 1.550 -0.049
O -0.190 2.317 0.173
H -0.108 -2.545 -0.602
H 0.327 -1.283 -1.760
H -0.845 -0.472 1.748
H 0.791 -0.436 2.426
H 0.044 -1.971 1.960
H 2.408 0.327 0.843
H 2.217 -0.047 -0.960
H -1.168 2.463 -1.863
H -1.130 -1.128 -0.765
H 0.459 1.589 0.183

Bond lengths, start to saddle to product (Å; atoms in order): C4–C5 1.53, 1.85, 4.32; O6–H17 0.96, 1.48, 3.01; C1–H17 2.53, 1.21, 1.09


CC[C@@](F)(C#N)[C@H]1COCO1 → C/C=C(\C#N)C1COCO1.F (loss of hydrogen fluoride)

Start (Å)
C 0.388 2.251 1.950
C 0.753 0.935 1.282
C -0.407 0.285 0.550
F -1.403 -0.030 1.472
C -1.000 1.208 -0.438
N -1.455 1.954 -1.193
C -0.005 -1.037 -0.105
C -1.118 -1.704 -0.920
O -0.808 -1.335 -2.252
C 0.585 -1.337 -2.286
O 1.018 -0.781 -1.052
H -0.413 2.112 2.676
H 0.061 2.986 1.217
H 1.252 2.656 2.473
H 1.557 1.070 0.559
H 1.093 0.208 2.021
H 0.360 -1.687 0.693
H -2.113 -1.340 -0.678
H -1.081 -2.790 -0.801
H 0.928 -0.705 -3.100
H 0.974 -2.358 -2.377

Saddle point (Å), 262 kJ/mol above the start
C 0.731 2.347 1.725
C 0.744 0.881 1.376
C -0.141 0.322 0.437
F -1.206 -0.545 1.857
C -1.201 1.125 -0.109
N -2.002 1.813 -0.582
C 0.174 -0.987 -0.241
C -1.026 -1.710 -0.849
O -1.038 -1.229 -2.184
C 0.309 -1.134 -2.519
O 0.980 -0.638 -1.362
H -0.284 2.741 1.732
H 1.314 2.923 1.006
H 1.162 2.502 2.711
H 1.687 0.351 1.458
H -0.097 0.210 2.073
H 0.729 -1.605 0.461
H -1.965 -1.464 -0.367
H -0.861 -2.790 -0.827
H 0.433 -0.429 -3.335
H 0.725 -2.117 -2.769

Product (Å), 25 kJ/mol from the start
C 0.668 2.317 1.948
C 0.818 1.009 1.251
C 0.101 0.593 0.192
F -1.039 -1.281 2.445
C -0.916 1.435 -0.375
N -1.752 2.105 -0.818
C 0.342 -0.730 -0.483
C -0.934 -1.546 -0.789
O -1.143 -1.328 -2.171
C 0.147 -1.244 -2.695
O 0.900 -0.483 -1.768
H -0.141 2.908 1.526
H 1.596 2.885 1.867
H 0.480 2.165 3.011
H 1.585 0.333 1.615
H -0.725 -0.492 2.081
H 1.040 -1.307 0.127
H -1.812 -1.208 -0.247
H -0.761 -2.604 -0.583
H 0.121 -0.723 -3.646
H 0.590 -2.242 -2.797

Changing bonds at start, saddle and product (Å; atoms numbered as listed): C2–H16 1.09, 1.28, 2.31; C3–F4 1.39, 1.97, 3.14; F4–H16 2.57, 1.36, 0.92